Computed reactions, easiest found (electronic energies, gas phase; relative to separate molecules; products apart, ions in contact; closed-shell steps only; ±0.03 eV)

reaction, barrier, reaction energy (eV)
O=C(Br)C1=NCN1Br >> C=N/C(=N/Br)C(=O)Br  0.95  -0.44
O=C(Br)C1=NCN1Br >> [O-]/C(Br)=C1/NC=[N+]1Br  2.38  0.86
C[C@@H](O)[C@@H](N)[C@H]1N[C@@H]1F >> C[C@@H](O)[C@@H](N)/C=[NH+]/[CH-]F  1.98  1.12
C[C@@H](O)[C@@H](N)[C@H]1N[C@@H]1F >> C[C@@H](O)[C@@H](N)[C@@H]1C=N1.F  2.64  0.85
C[C@@H](O)[C@@H](N)[C@H]1N[C@@H]1F >> C[C@@H](O)[C@@H](N)C/N=C/F  2.68  -0.60
C[C@@H](O)[C@@H](N)[C@H]1N[C@@H]1F >> C[C@@H](O)[C@@H](N)/C=N/CF  3.40  -0.51
C=P.CSCN=C=O >> C=NC(=O)CPSC  0.87  -1.15
C=P.CSCN=C=O >> CPC(=O)/N=C/SC  1.13  -0.95
C=P.CSCN=C=O >> C=PN(C=O)CSC  1.68  -1.03
CC(CS)ON(C)C >> C=NC.CC(O)CS  2.56  -0.71
CC(CS)ON(C)C >> C=CCS.CN(C)O  2.92  0.93
CC(CS)ON(C)C >> C=S.CCON(C)C  3.44  1.34
O=[N+]([O-])/C=C/OP(=O)(O)O >> O=P(O)(O)OC1C=[N+]([O-])O1  1.73  0.69
O=[N+]([O-])/C=C/OP(=O)(O)O >> O=P(O)(O)OC=C=[N+]([O-])O  2.67  1.45
O=[N+]([O-])/C=C/OP(=O)(O)O >> O=NO/C=C/OP(=O)(O)O  3.11  0.09
O=[N+]([O-])/C=C/OP(=O)(O)O >> O=N[O-].O[P+]1(O)OC=CO1  3.22  3.12
O=C(F)N=C=C(Br)CO >> OCc1oc(F)nc1Br  1.92  -0.65
O=C(F)N=C=C(Br)CO >> C=O.O=C(F)NC#CBr  2.03  1.19
O=C(F)N=C=C(Br)CO >> C=C(Br)/C(O)=N/C(=O)F  2.03  -1.49
O=C(F)N=C=C(Br)CO >> O=C(F)/N=C\C(Br)=C\O  2.18  -0.95
O=C(F)N=C=C(Br)CO >> O/C(F)=N\C1=C(Br)C1O  2.21  0.89
O=C(F)N=C=C(Br)CO >> N#CC(Br)(CO)C(=O)F  2.58  -0.97
O=C(F)N=C=C(Br)CO >> N#C/C(Br)=C/O.O=CF  2.63  -0.45